Isomers by computed energy, kJ/mol (electronic energies, gas phase; best shapes found; from a machine-learned potential, ±3 kJ/mol)

| isomer | energy |
|---|---|
| FCC[SiH2]OCBr | 0 |
| FCC([SiH3])OCBr | 178 |
| FC([SiH3])COCBr | 183 |

| isomer | energy |
|---|---|
| CC1(C)C(=O)N=C(Cl)C1=S | 0 |
| CC(C)=C1N=C(Cl)C(=S)O1 | 23 |
| C=C(C)C(=O)/N=C(/Cl)C=S | 102 |
| CC(C)(N=C=O)SC#CCl | 140 |
| CC1(C)C(=O)N1C(Cl)=C=S | 237 |

| isomer | energy |
|---|---|
| CC(=S)CC(C)F | 0 |
| C=C(S)CC(C)F | 19 |
| C[C@@H]1C[C@]1(S)CF | 60 |

| isomer | energy |
|---|---|
| CC[C@@]1(F)C[C@@H](O)O[C@H]1C | 0 |
| C[C@H](O)[C@@](C)(F)CCC=O | 28 |
| CC[C@@](F)(CC=O)[C@H](C)O | 32 |